Hydrogen shift, calculated (electronic energies, gas phase; closed-shell steps only; machine-learned potential)

(barrier, reaction energy; kcal/mol)
C=Cc1cccc([O-])c1 → [CH-]=Cc1cccc(O)c1: 93.8 ± 0.4, 47.1 ± 0.4
FC1=C(Cl)OCC=N1 → FC1N=C[CH-][O+]=C1Cl: 47.0 ± 0.6, 22.3 ± 0.6
O=C(O)c1cccc([O-])c1 → O=C([O-])c1cccc(O)c1: 62.9 ± 0.4, -3.9 ± 0.4
CN1C=N[C@H]2CS[C@@H]1C2 → C[NH+]1C=NC2[CH-]C1SC2: 81.1 ± 0.6, 74.7 ± 0.7
[O-]c1cccc(-c2ccc(F)cc2)c1 → Oc1cccc(-c2[c-]cc(F)cc2)c1: 86.6 ± 1.0, 41.7 ± 1.0
S=COC1C=[O+][BH2-]CC=N1 → S=COC1COBCC=N1: 20.7 ± 0.7, -39.4 ± 0.7